Lowest calculated barriers found (electronic energies, gas phase; products apart; machine-learned potential)

Reactions of C[C@@H](ON(C)C)[C@H](O)[C@@H](O)Br
  Br.C[C@@H](ON(C)C)[C@H](O)C=O   ΔE = 11.7 ± 0.8 kcal/mol; barrier 35.0 ± 0.8 kcal/mol
  Br.CC(ON(C)C)/C(O)=C/O   ΔE = 19.7 ± 0.8 kcal/mol; barrier 40.8 ± 0.8 kcal/mol
  C=NC.C[C@@H](O)[C@H](O)[C@@H](O)Br   ΔE = -15.7 ± 0.8 kcal/mol; barrier 59.7 ± 0.8 kcal/mol
  C=C[C@H](O)[C@@H](O)Br.CN(C)O   ΔE = 23.1 ± 0.8 kcal/mol; barrier 73.2 ± 0.8 kcal/mol
  C/C(=C\C(O)Br)ON(C)C.O   ΔE = 12.7 ± 0.8 kcal/mol; barrier 75.9 ± 0.8 kcal/mol
  CC(/C=C(/O)Br)ON(C)C.O   ΔE = 17.5 ± 0.8 kcal/mol; barrier 78.8 ± 0.8 kcal/mol
  CC(ON(C)C)/C(O)=C\Br.O   ΔE = 16.7 ± 0.8 kcal/mol; barrier 84.9 ± 0.8 kcal/mol

Reactions of C=C1OC(N)/C(=C(\Cl)Br)N1C
  CC(=O)N(C)/C(C=N)=C(/Cl)Br   ΔE = -11.4 ± 0.8 kcal/mol; barrier 40.7 ± 0.8 kcal/mol

Reactions of C/C=C(/O)OC(N)=O
  CC=C=O.NC(=O)O   ΔE = 10.5 ± 0.6 kcal/mol; barrier 18.2 ± 0.6 kcal/mol
  CC=C(O)O.N=C=O   ΔE = 19.8 ± 0.6 kcal/mol; barrier 54.4 ± 0.6 kcal/mol
  C/C=C(/O)OC(=N)O   ΔE = 21.9 ± 0.6 kcal/mol; barrier 56.8 ± 0.6 kcal/mol

Reactions of C/C=C1/OC=C1CO
  CC=C=C(C=O)CO   ΔE = -18.6 ± 0.3 kcal/mol; barrier 27.6 ± 0.3 kcal/mol